Calculated reactions, lowest barriers found (electronic energies, gas phase; reactants and products apart; ±3 kJ/mol)

reaction, barrier, reaction energy (kJ/mol)
CNN1SC=C1CN>>CN/N=C(/C=S)CN  11  -127
CCc1ccco1.CP(Br)C=C=O>>CC[C@@]12C=C[C@@H](O1)[C@@H](P(C)Br)C2=O  127  -49
CCc1ccco1.CP(Br)C=C=O>>CC[C@@H]1C=C[C@@H](CP(Br)C=C=O)O1  255  -11
CCc1ccco1.CP(Br)C=C=O>>CC[C@@]1(C(=O)/C=P\Br)OC=C[C@@H]1C  333  0
CC(C)(CO)C(=S)CO>>C=O.CC(C)=C(S)CO  165  95
CC(C)(CO)C(=S)CO>>CC1(C)COC1(S)CO  172  35
CC(C)(CO)C(=S)CO>>CC(C)(CO)C1(S)CO1  201  65
CC(C)(CO)C(=S)CO>>CC(C)(CO)/C(S)=C\O  233  22
CC(C)(CO)C(=S)CO>>CC(C)=CO.OCC=S  245  97
CC(C)(CO)C(=S)CO>>CC1(C)COSC1CO  324  20
CC(C)(CO)C(=S)CO>>CC(C)CO.S=C1CO1  387  153
CC(C)(CO)C(=S)CO>>C=O.CC(C)C(=S)CO  403  95
CC(C)(CO)C(=S)CO>>C=O.CC(C)(C=S)CO  409  91